Computed reactions, easiest found (gas phase, electronic energies; reactants and products apart; closed-shell steps only)

C=CC1=CC(Cl)C=C1

| product | barrier (kcal/mol) | reaction energy (kcal/mol) |
|---|---|---|
| C=CC1=CCC(Cl)=C1 | 32 ± 1 | -3 ± 1 |
| C=CC1=CC=CC1Cl | 35 ± 1 | -1 ± 1 |
| Cl[C@@H]1[C@H]2C3=C[C@@H]1C[C@H]32 | 92 ± 1 | 74 ± 2 |
| Cl[C@@H]1[C@@H]2C3=C[C@H]1C[C@@H]32 | 93 ± 1 | 74 ± 2 |


CS/N=C(/C)C=O

| product | barrier (kcal/mol) | reaction energy (kcal/mol) |
|---|---|---|
| C=S.CC(=N)C=O | 59 ± 1 | 19 ± 1 |
| C=O.C=S.CC#N | 77 ± 1 | 31 ± 1 |
| CO/C=C(/C)N=S | 77 ± 2 | 29 ± 2 |


F.[N-]=[N+]=COC(F)(F)F

| product | barrier (kcal/mol) | reaction energy (kcal/mol) |
|---|---|---|
| OC(F)(F)F.[N-]=[N+]=CF | 73 ± 2 | 5 ± 1 |


C/C=C(/C#N)N=O

| product | barrier (kcal/mol) | reaction energy (kcal/mol) |
|---|---|---|
| C=C/C(C#N)=N\O | 25 ± 1 | -14 ± 1 |


COC(=O)/C=C/[SiH3-]OO

| product | barrier (kcal/mol) | reaction energy (kcal/mol) |
|---|---|---|
| CO/C([O-])=C\C([SiH3])OO | 19 ± 1 | 13 ± 1 |
| COC(=O)CC1OO[SiH3-]1 | 46 ± 1 | -3 ± 1 |
| COC(=O)C1C[SiH3-]OO1 | 77 ± 2 | -3 ± 1 |


C#[N+][O-].[N-]=[N+]=C[N+](=O)[O-]

| product | barrier (kcal/mol) | reaction energy (kcal/mol) |
|---|---|---|
| [N-]=[N+]=CN([O-])OC=[N+]=O | 27 ± 1 | 20 ± 1 |
| [N-]=[N+]=C=[N+]([O-])O/C=N\O | 27 ± 1 | 2 ± 1 |
| [N-]=[N+]=C[N+](=O)O/N=C\[O-] | 27 ± 1 | 2 ± 1 |


CO[C@@H](C)[C@](C)(N)O

| product | barrier (kcal/mol) | reaction energy (kcal/mol) |
|---|---|---|
| COC(C)C(C)=O.N | 42 ± 1 | 10 ± 1 |
| COC(C)C(C)=N.O | 57 ± 1 | 14 ± 1 |
| CC(N)=O.CCOC | 82 ± 1 | 2 ± 1 |
| COC(N)C(C)(C)O | 115 ± 1 | 1 ± 1 |


[N-]=[N+]=COC(F)(F)F

| product | barrier (kcal/mol) | reaction energy (kcal/mol) |
|---|---|---|
| N#N.[CH]OC(F)(F)F | 14 ± 1 | 3 ± 1 |


C=C(C)C(=C)[C@@H]1O[C@H]1Cl

| product | barrier (kcal/mol) | reaction energy (kcal/mol) |
|---|---|---|
| C=C(C)C(=C)C(Cl)C=O | 38 ± 1 | -16 ± 1 |
| CC1=C([C@@H]2O[C@H]2Cl)CC1 | 46 ± 1 | 7 ± 1 |
| C=C(C)C(=C)CC(=O)Cl | 58 ± 2 | -31 ± 1 |
| C=C(C)C1=CC1.O=CCl | 59 ± 1 | 29 ± 1 |
| C=C(C)/C(C)=C/C(=O)Cl | 59 ± 2 | -32 ± 1 |


C=C(Br)CCC.FCC1(S)CO1

| product | barrier (kcal/mol) | reaction energy (kcal/mol) |
|---|---|---|
| CCC[C@@](C)(Br)S[C@]1(CF)CO1 | 46 ± 1 | -21 ± 1 |
| CCC[C@@H](Br)CS[C@@]1(CF)CO1 | 52 ± 1 | -22 ± 1 |


CCC=[N+]=[N-]

| product | barrier (kcal/mol) | reaction energy (kcal/mol) |
|---|---|---|
| C=CC.N#N | 31 ± 1 | -48 ± 1 |
| CCC1N=N1 | 47 ± 2 | 7 ± 1 |
| C1=NNCC1 | 50 ± 1 | -14 ± 1 |
| C/C=C/N=N | 53 ± 1 | 1 ± 1 |
| C#[N+][NH-].C=C | 63 ± 1 | 50 ± 1 |


CCC1=N[C@@]2(C)C[C@@H]12

| product | barrier (kcal/mol) | reaction energy (kcal/mol) |
|---|---|---|
| CCC1=CCC(C)=N1 | 27 ± 1 | -45 ± 1 |
| C/C=C1\CCC(C)=N1 | 67 ± 1 | -45 ± 1 |
| CCC1C=CC(C)=N1 | 78 ± 1 | -44 ± 1 |